Lowest calculated barriers found (gas phase, electronic energies; relative to separate molecules; products apart, ions in contact; closed-shell steps only; from a machine-learned potential)

Reactant: C=CCSC(P)Cl
Product: C=CC.PC(=S)Cl
Barrier: 160 ± 2 kJ/mol
Reaction energy: 72 ± 2 kJ/mol

Reactant: C=CCSC(P)Cl
Product: C=CCSC=P.Cl
Barrier: 166 ± 2 kJ/mol
Reaction energy: 59 ± 2 kJ/mol

Reactant: C=CCSC(P)Cl
Product: C=CCS.P=CCl
Barrier: 260 ± 2 kJ/mol
Reaction energy: 99 ± 2 kJ/mol

Reactant: C=CCSC(P)Cl
Product: C=CCP.S=CCl
Barrier: 289 ± 2 kJ/mol
Reaction energy: 87 ± 2 kJ/mol

Reactant: C=CCSC(P)Cl
Product: ClC1PCCCS1
Barrier: 322 ± 2 kJ/mol
Reaction energy: -101 ± 2 kJ/mol

Reactant: O=C1PC=C1O.O=C1[C@@H]2[C@@H](S)[C@H]12
Product: O=C1C(O)=CP1O[C@@H]1[C@H]2[C@H](S)[C@@H]12
Barrier: 158 ± 4 kJ/mol
Reaction energy: -112 ± 4 kJ/mol

Reactant: C=C(S)C(O)S.CCC(O)CBr
Product: CC[C@@H](CBr)OC[C@H](S)[C@H](O)S
Barrier: 232 ± 4 kJ/mol
Reaction energy: -54 ± 4 kJ/mol

Reactant: C=C(S)C(O)S.CCC(O)CBr
Product: CC[C@@H](CBr)OC[C@@H](S)[C@@H](O)S
Barrier: 247 ± 4 kJ/mol
Reaction energy: -53 ± 4 kJ/mol

Reactant: N=CC1(O)N=N1
Product: N#N.N=C[C]O
Barrier: 106 ± 2 kJ/mol
Reaction energy: -16 ± 2 kJ/mol

Reactant: N=CC1(O)N=N1
Product: N=CC1=NN1O
Barrier: 342 ± 4 kJ/mol
Reaction energy: 206 ± 2 kJ/mol

Reactant: O[C@@H](P)[C@@H](O)C[SiH3]
Product: C=CC(O)P.O[SiH3]
Barrier: 177 ± 2 kJ/mol
Reaction energy: -19 ± 2 kJ/mol

Reactant: O[C@@H](P)[C@@H](O)C[SiH3]
Product: O[C@H]1C[SiH2]O[C@H]1P.[H][H]
Barrier: 186 ± 2 kJ/mol
Reaction energy: -37 ± 2 kJ/mol

Reactant: O[C@@H](P)[C@@H](O)C[SiH3]
Product: O.OC(C=P)C[SiH3]
Barrier: 217 ± 2 kJ/mol
Reaction energy: 48 ± 2 kJ/mol

Reactant: O[C@@H](P)[C@@H](O)C[SiH3]
Product: O=CC(O)C[SiH3].P
Barrier: 258 ± 2 kJ/mol
Reaction energy: 55 ± 2 kJ/mol

Reactant: O[C@@H](P)[C@@H](O)C[SiH3]
Product: O.OC(P)/C=C/[SiH3]
Barrier: 261 ± 2 kJ/mol
Reaction energy: 61 ± 2 kJ/mol

Reactant: O[C@@H](P)[C@@H](O)C[SiH3]
Product: C[C@H](O)[C@H](P)O[SiH3]
Barrier: 268 ± 2 kJ/mol
Reaction energy: -94 ± 2 kJ/mol

Reactant: O[C@@H](P)[C@@H](O)C[SiH3]
Product: O.O/C(P)=C/C[SiH3]
Barrier: 306 ± 2 kJ/mol
Reaction energy: 41 ± 2 kJ/mol

Reactant: O[C@@H](P)[C@@H](O)C[SiH3]
Product: C[C@H](O[SiH3])[C@@H](O)P
Barrier: 335 ± 2 kJ/mol
Reaction energy: -93 ± 2 kJ/mol

Reactant: N=C1OCCOC1(F)CBr
Product: F.N=C1OCCO/C1=C\Br
Barrier: 219 ± 3 kJ/mol
Reaction energy: 74 ± 3 kJ/mol

Reactant: N=C1OCCOC1(F)CBr
Product: N#CC(F)(CBr)OCCO
Barrier: 267 ± 3 kJ/mol
Reaction energy: 44 ± 3 kJ/mol

Reactant: N=C1OCCOC1(F)CBr
Product: C=COC(F)(CBr)C(N)=O
Barrier: 278 ± 3 kJ/mol
Reaction energy: -27 ± 3 kJ/mol

Reactant: N=C1OCCOC1(F)CBr
Product: C=COC(F)(CBr)C(=N)O
Barrier: 335 ± 3 kJ/mol
Reaction energy: 29 ± 3 kJ/mol

Reactant: N=C1OCCOC1(F)CBr
Product: C=COC(=N)C(O)(F)CBr
Barrier: 343 ± 3 kJ/mol
Reaction energy: 33 ± 3 kJ/mol

Reactant: N=C1OCCOC1(F)CBr
Product: N=CC(F)(CBr)OCC=O
Barrier: 370 ± 3 kJ/mol
Reaction energy: 62 ± 3 kJ/mol

Reactant: N=C1OCCOC1(F)CBr
Product: N#COCCOC(F)CBr
Barrier: 450 ± 3 kJ/mol
Reaction energy: 77 ± 3 kJ/mol

Reactant: C[C@@H](N)O[C@@](C)(O)OCl
Product: CC(=O)OCl.CC=O.N
Barrier: 90 ± 3 kJ/mol
Reaction energy: 58 ± 3 kJ/mol

Reactant: C[C@@H](N)O[C@@](C)(O)OCl
Product: CC(O)(O)OCl.CC=N
Barrier: 161 ± 3 kJ/mol
Reaction energy: 69 ± 3 kJ/mol

Reactant: CC[C@@H](S)/C(=N/C)[C@@](C)(N)O
Product: CCC(S)/C(=N/C)C(C)=O.N
Barrier: 175 ± 3 kJ/mol
Reaction energy: 30 ± 3 kJ/mol

Reactant: CC[C@@H](S)/C(=N/C)[C@@](C)(N)O
Product: C=N/C(=C(/C)N)C(S)CC.O
Barrier: 252 ± 3 kJ/mol
Reaction energy: 57 ± 3 kJ/mol

Reactant: CC[C@@H](S)/C(=N/C)[C@@](C)(N)O
Product: CC(N)=O.CCC(S)/C=N/C
Barrier: 280 ± 3 kJ/mol
Reaction energy: -19 ± 3 kJ/mol

Reactant: CC1=NOCS1.NCOC=C=S
Product: CC1(SC#COCN)NOCS1
Barrier: 146 ± 4 kJ/mol
Reaction energy: 29 ± 4 kJ/mol

Reactant: COC1=CSN1C=O.O=CC1=CCS1
Product: CO[C@@]1([C@@H]2CS/C2=C/[O-])C=[S+]N1C=O
Barrier: 73 ± 4 kJ/mol
Reaction energy: 39 ± 4 kJ/mol

Reactant: COC1=CSN1C=O.O=CC1=CCS1
Product: COC12[CH-][S+]1N2C(O)C1(C=O)C=CS1
Barrier: 151 ± 4 kJ/mol
Reaction energy: -25 ± 4 kJ/mol

Reactant: C=C(O)N(F)Br.CCC(=N)CS
Product: CCC(N)(CS)CC(=O)N(F)Br
Barrier: 27 ± 4 kJ/mol
Reaction energy: -138 ± 4 kJ/mol

Reactant: C=C(O)N(F)Br.CCC(=N)CS
Product: C=C(O)[N-]F.CCC(=N)C[SH+]Br
Barrier: 52 ± 9 kJ/mol
Reaction energy: 42 ± 9 kJ/mol

Reactant: CN/C(=C/N)SC
Product: C/N=C(/CN)SC
Barrier: 251 ± 2 kJ/mol
Reaction energy: -14 ± 2 kJ/mol

Reactant: CN/C(=C/N)SC
Product: CNC(C=N)SC
Barrier: 291 ± 2 kJ/mol
Reaction energy: 10 ± 2 kJ/mol